Loss of formaldehyde, calculated barrier and reaction energy (gas phase, no zero-point energy; products apart, ions in contact; closed-shell steps only; ±3 kJ/mol)

barrier, reaction energy in kJ/mol
O=C(CCCO)Cc1ccco1 | C=O.CCC(=O)Cc1ccco1 | 395 | 80
O=C(CCCO)CC1CCC1 | C=O.CCC(=O)CC1CCC1 | 394 | 80
CC[Si@@]1(CCO)CC[C@@H]1O | C=O.CC[Si@@]1(C)CC[C@@H]1O | 368 | 77
COCC(=O)CC(=O)N=[N+]=[N-] | C=C(O)CC(=O)N=[N+]=[N-].C=O | 264 | 79
CC(NCO)SC(F)F | C=O.CC(N)SC(F)F | 197 | 71
C/C=C/[C@@H](C=O)[C@H](C)N | C/C=C/C=C(/C)N.C=O | 238 | 82
C=C1O[C@@H](P(C)O)[C@@H]1OC | C=O.CC1=CC(P(C)O)O1 | 243 | 53
CPC(OC=O)SC | C=O.CSC1OP1C | 353 | 131
COC[S+]=C=NCS | C=O.C[S+]=C=NCS | 248 | 4
CCC(=S)C(=S)OC | C=O.CCC(S)=C=S | 253 | 134
CCN(OC)/C(CO)=N/N | C=O.CCN(/C=N/N)OC | 371 | 94